Computed activation energies (gas phase, electronic energies; relative to separate molecules; closed-shell steps only)

CONC/N=N\CO
1. C=O.CONCN=N; Ea = 172 ± 2 kJ/mol  (loss of formaldehyde)
2. CO.N=C/N=N\CO; Ea = 220 ± 2 kJ/mol  (loss of methanol)
3. C=N/N=C/NOC.O; Ea = 225 ± 2 kJ/mol  (loss of water)
4. CON/C=N\N=C/O.[H][H]; Ea = 276 ± 2 kJ/mol  (loss of hydrogen)

* * *

CC(Cl)=C=NCl.OC1(O)CCO1
1. C/C(Cl)=C(/NCl)OC1(O)CCO1; Ea = 189 ± 4 kJ/mol  (addition)

* * *

C=C(Cl)C(=O)OCO
1. C=C(Cl)C(=O)O.C=O; Ea = 99 ± 2 kJ/mol  (loss of formaldehyde)
2. C=O.O=C=C(Cl)CO; Ea = 259 ± 2 kJ/mol  (loss of formaldehyde)
3. C=O.CC1(Cl)OC1=O; Ea = 265 ± 2 kJ/mol  (loss of formaldehyde)
4. CC1(Cl)OCOC1=O; Ea = 282 ± 2 kJ/mol

* * *

CCC(C)(NC)SN
1. CC/C(C)=N\C.NS; Ea = 175 ± 2 kJ/mol
2. CCC(C)(NC)[NH2+][S-]; Ea = 184 ± 2 kJ/mol  ([1,2] shift of a group)
3. C/C=C(\C)NC.NS; Ea = 198 ± 2 kJ/mol
4. C=C(CC)NC.NS; Ea = 217 ± 2 kJ/mol
5. CCC(CSN)NC; Ea = 365 ± 2 kJ/mol
6. C/N=C(/C)SN.CC; Ea = 431 ± 2 kJ/mol  (loss of ethane)

* * *

[O+]#C[C@@]12[BH2-][C@@H]1OCC2
1. O=C1[BH-]2C3C1CC[O+]23; Ea = 262 ± 3 kJ/mol
2. [OH+]=C1[BH-]2C3OCCC213; Ea = 267 ± 2 kJ/mol
3. O=C[C@@]12[BH2-][C@@H]1[O+]=CC2; Ea = 279 ± 2 kJ/mol  ([1,4] hydrogen shift)
4. [O+]#CC1(CCO)[BH-]=C1; Ea = 367 ± 3 kJ/mol
5. O=C=C1CBOCC1; Ea = 371 ± 3 kJ/mol

* * *

C[C@@H](S)[C@H](Cl)C#CF
1. CC=S.FC=C=CCl; Ea = 178 ± 3 kJ/mol
2. C[C@H]1S[C@@H](F)[C-]2[Cl+][C@H]21; Ea = 193 ± 9 kJ/mol
3. C[C@H](Cl)[C@@H](S)C#CF; Ea = 203 ± 3 kJ/mol
4. CC1C(Cl)[C-]2C(F)[S+]21; Ea = 204 ± 2 kJ/mol
5. C/C(S)=C\C#CF.Cl; Ea = 239 ± 2 kJ/mol  (loss of hydrogen chloride)
6. CC=S.FC#CCCl; Ea = 349 ± 2 kJ/mol